Calculated relative energies of isomers, kJ/mol (gas phase, electronic energies; best shapes found; machine-learned potential)

| isomer | energy |
|---|---|
| CCNC1=CC(=O)CCN1 | 0 |
| CC/N=C1/C=C(O)CCN1 | 33 ± 3 |
| CCNC1=C=C(O)CCN1 | 179 ± 3 |
| CC[NH2+]C1=C=C(O)CC[N-]1 | 284 ± 3 |
| CC[N-]C1=C=C(O)CC[NH2+]1 | 293 ± 3 |
| CCNC1=C=C([O-])CC[NH2+]1 | 321 ± 3 |

| isomer | energy |
|---|---|
| CC(=O)N(C)CBr | 0 |
| C=C(O)N(C)CBr | 95 ± 2 |
| C=[N+](C)C(C)([O-])Br | 136 ± 2 |

| isomer | energy |
|---|---|
| CC(=O)N(C)CF | 0 |
| CO/C(C)=N/CF | 78 ± 2 |
| C/N=C(\C)OCF | 78 ± 2 |
| C=C(O)N(C)CF | 95 ± 2 |

| isomer | energy |
|---|---|
| C=CCC(=O)N(C)CC(C)=O | 0 |
| C=CCC(=O)N(C)CCC=O | 27 ± 3 |
| C=CCC(=O)N(C)/C=C\CO | 76 ± 3 |
| C=CCC(=O)N(C)CC1CO1 | 120 ± 3 |

| isomer | energy |
|---|---|
| CC#CC1=CCCS1(=O)=O | 0 |
| C=C=C=C1CCCS1(=O)=O | 60 ± 3 |
| CC#C[C@@]12CC[C@@H]1S2(=O)=O | 169 ± 3 |
| CC#CC1=S(=O)(O)CC=C1 | 177 ± 3 |
| CC#CC1=CCC=S1(=O)O | 183 ± 3 |

| isomer | energy |
|---|---|
| C/N=C\C(C)C#N | 0 |
| CN[C]C(C)C#N | 123 ± 2 |
| C=N[C@@H]1C(=N)[C@H]1C | 151 ± 2 |

| isomer | energy |
|---|---|
| CC1CC(=O)OCC1=O | 0 |
| CC1=C(O)COC(=O)C1 | 36 ± 2 |
| CC1CC(=O)OC=C1O | 41 ± 2 |
| CC1C=C(O)OCC1=O | 82 ± 2 |
| C=CCC(=O)OCC=O | 91 ± 2 |
| CC(CC=O)C(=O)C=O | 95 ± 2 |
| CC(C=C=O)C(=O)CO | 119 ± 2 |
| C=CC(=O)COC(=C)O | 170 ± 2 |

| isomer | energy |
|---|---|
| O=S1(=O)CCC=C1Cl | 0 |
| O=S1OC1(Cl)C1CC1 | 115 ± 2 |
| O=S1(O)=CCC=C1Cl | 182 ± 2 |
| O=S1(O)=C(Cl)C=CC1 | 190 ± 2 |

| isomer | energy |
|---|---|
| C=CC1=CCCS1(=O)=O | 0 |
| C=CC1(/C=C\C)OS1=O | 112 ± 3 |
| C=CC(/C=C\C)=S(=O)=O | 128 ± 3 |
| C=C[C@@]12CC[C@@H]1S2(=O)=O | 167 ± 3 |
| C=CC1=S(=O)(O)CC=C1 | 181 ± 3 |
| O=S12=C3C(CC1)C3CO2 | 263 ± 3 |

| isomer | energy |
|---|---|
| CC1(S)CCSSN1 | 0 |
| C=CC(C)(S)NSS | 87 ± 2 |
| CC1([S-])CCSS[NH2+]1 | 99 ± 2 |